Loss of acetaldehyde, calculated barrier and reaction energy (gas phase, electronic energies; products apart; closed-shell steps only)

barrier, reaction energy in kcal/mol
CCOP(F)F → CC=O.FPF: 74 ± 1, +45 ± 1
CC(O)C[SiH2]NO → CC=O.C[SiH2]NO: 87 ± 1, +13 ± 1
CC(=O)C(=O)ONC(C)O → CC(=O)C(=O)ON.CC=O: 49 ± 1, +17 ± 1
CN/C(ON)=C(\F)OC(C)O → CC=O.CN/C(ON)=C(/O)F: 49 ± 1, +13 ± 1
C=C(C=O)C(C)O → C=CC=O.CC=O: 94 ± 1, +17 ± 1
C=C(C=O)C(C)O → C=C=CO.CC=O: 54 ± 1, +42 ± 1
CN/C(ON)=C(\F)OC(C)O → CC=O.CNC(ON)C(=O)F: 31 ± 1, -11 ± 1
C=C/C=C/C(C)O → C=CC=C.CC=O: 74 ± 2, +16 ± 1
C=COC(S)C#CBr → CC=O.S=CC#CBr: 34 ± 1, +1 ± 1
COC(=S)[C@@](C)(O)[C@H](C)O → CC=O.COC(=S)C(C)O: 88 ± 1, +18 ± 1
C/C=C(\CCC)C(C)O → C/C=C\CCC.CC=O: 84 ± 1, +15 ± 1
C=C(C)C(CP)OCC → CC(C)=CCP.CC=O: 46 ± 1, +3 ± 1